Easiest reactions found, calculated (gas phase, electronic energies; products apart; ±0.8 kcal/mol)

**CN1C(=O)C1(N)SC(=O)C#N**

| product | barrier (kcal/mol) | reaction energy (kcal/mol) | kind |
|---|---|---|---|
| C/N=C(\[O-])C(=[NH2+])SC(=O)C#N | 9 | -10 | ring opening |
| C/N=C(\OC(=O)C#N)C(N)=S | 14 | -31 |  |
| C/N=C(\N)C(=O)OC(=S)C#N | 35 | -21 |  |
| C/N=C(/N)SC(=O)C#N.[C-]#[O+] | 37 | -22 | retro-[2+1] cycloaddition |


**C=[N+]1[SiH-]C1C(=O)F**

| product | barrier (kcal/mol) | reaction energy (kcal/mol) | kind |
|---|---|---|---|
| [O-]/C(F)=C\[N+]1=[SiH]C1 | 15 | 9 | [1,3] shift of a group |
| C[N+]1=[Si-]C1C(=O)F | 16 | -25 | [1,3] hydrogen shift |